[R][SiH2]Cl with phenol (addition): calculated barriers against R (gas phase, electronic energies; relative to separate molecules; lowest routes found; from a machine-learned potential, ±0.8 kcal/mol)

R = 4-pyridyl: Cl[SiH2]c1ccncc1.Oc1ccccc1 → O[C@H]1C=C[C@H]([Si@@H](Cl)c2ccncc2)C=C1

| R | barrier (kcal/mol) | reaction energy (kcal/mol) |
|---|---|---|
| acetoxy | 40.4 | 3.6 |
| cyano | 41.0 | 3.0 |
| mercapto | 41.0 | 3.0 |
| difluoromethyl | 41.7 | 3.6 |
| 4-pyridyl | 42.6 | 2.4 |
| carboxy | 43.2 | 3.5 |
| silyl | 43.6 | 4.3 |
| methoxymethyl | 44.8 | 5.2 |
| H | 44.8 | 4.6 |
| allyl | 45.2 | 3.5 |
| methoxy | 45.4 | 3.3 |
| propynyl | 48.1 | 3.5 |